Calculated reactions, lowest barriers found (gas phase, no zero-point energy; reactants and products apart; closed-shell steps only; from a machine-learned potential)

# [BH3-][N+](C)(C)/C=C/C=C

| product | barrier (kcal/mol) | reaction energy (kcal/mol) | kind |
|---|---|---|---|
| C/C=C\C1[BH2-][N+]1(C)C | 51 ± 1 | -8 ± 1 |  |

# CO/C=C(\F)SSN

| product | barrier (kcal/mol) | reaction energy (kcal/mol) | kind |
|---|---|---|---|
| COCC(F)=S.N=S | 43 ± 1 | 41 ± 2 |  |

# CC(O)(BCN)C1(C)CC1

| product | barrier (kcal/mol) | reaction energy (kcal/mol) | kind |
|---|---|---|---|
| C=C(BCN)C1(C)CC1.O | 69 ± 1 | 12 ± 1 | loss of water |

# C1=C[C@H]2N[C@@H](C1)O2

| product | barrier (kcal/mol) | reaction energy (kcal/mol) | kind |
|---|---|---|---|
| N=C/C=C\CC=O | 31 ± 1 | -14 ± 1 |  |
| N=CC/C=C\C=O | 34 ± 1 | -14 ± 1 |  |

# C=C(C(=O)S)C(C)C=N

| product | barrier (kcal/mol) | reaction energy (kcal/mol) | kind |
|---|---|---|---|
| C=C1C(=O)S[C@H](N)[C@@H]1C | 26 ± 1 | -18 ± 1 |  |
| C=C(C(O)=S)C(C)C=N | 31 ± 1 | 2 ± 1 | [1,3] hydrogen shift |
| CC1C=[NH+]C/C1=C(/[O-])S | 35 ± 1 | 29 ± 1 | ring closure (ring of 5) |
| C=C1[C@H](C)C=N[C@]1(O)S | 50 ± 1 | 2 ± 1 |  |
| C[C@H]1C2=C(S)O[C@H]1NC2 | 52 ± 1 | 51 ± 1 |  |
| C/C(=C(/[O-])S)C(C)C#[NH+] | 60 ± 1 | 41 ± 1 | [1,4] hydrogen shift |
| C=CC(C)C=N.O=C=S | 63 ± 1 | -4 ± 1 |  |

# C=C(O)OC1=CC1(Cl)ON

| product | barrier (kcal/mol) | reaction energy (kcal/mol) | kind |
|---|---|---|---|
| C=C=O.NOC1(Cl)CC1=O | 43 ± 1 | 2 ± 1 | loss of ketene |
| C#CC(Cl)(CC(=O)O)ON | 55 ± 1 | -39 ± 1 |  |
| C=C(O)OC1=C(Cl)C1.N=O | 56 ± 1 | 40 ± 1 |  |
| C=C=O.NOC1(Cl)C=C1O | 57 ± 1 | 11 ± 1 | loss of ketene |
| CC(=O)OC1=CC1(Cl)ON | 57 ± 1 | -21 ± 1 | [1,3] hydrogen shift |

# C/C(O)=C(/O)P.S=C1NCCS1

| product | barrier (kcal/mol) | reaction energy (kcal/mol) | kind |
|---|---|---|---|
| CC(=O)[C@](O)(P)[C@]1(S)NCCS1 | 24 ± 1 | -11 ± 1 | addition |
| CC(=O)C(O)P.S=C1NCCS1 | 28 ± 1 | -9 ± 1 | hydrogen shift, carried by another molecule |
| C=C(O)[C@](O)(P)[C@]1(S)NCCS1 | 44 ± 1 | 2 ± 1 | addition |

# Cl[C@H]1C[C@@H]2C=C1OC2

| product | barrier (kcal/mol) | reaction energy (kcal/mol) | kind |
|---|---|---|---|
| O=C1[C@@H](Cl)C[C@H]2C[C@@H]12 | 24 ± 2 | -78 ± 2 | [1,3] shift of a group |
| Cl[C@H]1C[C@H]2[CH-][O+]=C1C2 | 40 ± 2 | -2 ± 2 | hydrogen shift |
| Cl.[C]1OC[C@@H]2C=C[C@H]12 | 52 ± 2 | 2 ± 2 | loss of hydrogen chloride |

# O=CC1CCOCN1NS

| product | barrier (kcal/mol) | reaction energy (kcal/mol) | kind |
|---|---|---|---|
| O=CC1CCOC[NH+]1N[S-] | 38 ± 1 | 26 ± 1 | [1,3] hydrogen shift |
| O[C@H]1SNN2COCC[C@@H]12 | 46 ± 1 | -5 ± 1 |  |
| O/C=C\CCO/C=N\NS | 67 ± 1 | 9 ± 1 |  |
| C=C.C=O.O=C/C=N/NS | 82 ± 1 | 43 ± 1 |  |

# CCC(C)C(=S)C(O)=C=N

| product | barrier (kcal/mol) | reaction energy (kcal/mol) | kind |
|---|---|---|---|
| CCC(C)/C(S)=C(\O)C#N | 26 ± 1 | -16 ± 1 | [1,5] hydrogen shift |

# C=C(CC)N1CC1C

| product | barrier (kcal/mol) | reaction energy (kcal/mol) | kind |
|---|---|---|---|
| C=CC/N=C(\C)CC | 36 ± 1 | -12 ± 1 |  |
| C=CC/N=C(/C)CC | 45 ± 1 | -11 ± 1 |  |
| C/C=C/N=C(\C)CC | 51 ± 2 | -18 ± 1 |  |
| CCC1=NCC(C)C1 | 51 ± 2 | -35 ± 1 | [1,3] shift of a group |
| C=C(C)/N=C(\C)CC | 52 ± 2 | -19 ± 1 |  |
| C/C=C\N=C(/C)CC | 55 ± 2 | -18 ± 1 |  |
| C=C(CC)N=C(C)C | 61 ± 2 | -19 ± 1 |  |
| C=CCNC(=C)CC | 64 ± 1 | -9 ± 1 |  |

# C=C(C)NO.CC(F)C(F)=S

| product | barrier (kcal/mol) | reaction energy (kcal/mol) | kind |
|---|---|---|---|
| C/C(CS[C@H](F)[C@H](C)F)=N\O | 18 ± 1 | -32 ± 1 | addition |
| C=C(C)NOC(=S)C(C)F.F | 34 ± 1 | -12 ± 1 |  |